Computed reactant, transition state and product (gas phase, no zero-point energy; ±1.5 kJ/mol)

C=CCC#COC(C)=O → C=C=O.C=CCC=C=O (loss of ketene)

Start (Å)
C -0.948 -0.059 0.545
C -0.102 0.761 0.306
C 0.941 1.743 0.018
O -1.876 -0.935 0.865
C -2.393 -1.769 -0.132
C -1.851 -1.557 -1.509
O -3.212 -2.564 0.201
C 2.259 1.472 0.693
C 2.514 0.445 1.498
H 1.096 1.791 -1.063
H 0.590 2.736 0.307
H -2.358 -2.237 -2.182
H -2.004 -0.525 -1.821
H -0.779 -1.743 -1.518
H 3.035 2.200 0.486
H 3.488 0.325 1.950
H 1.756 -0.291 1.725

Saddle point (Å), 183 kJ/mol above the start
C -0.725 -0.347 1.005
C -0.178 0.393 0.145
C 0.678 1.540 -0.208
O -1.422 -1.234 1.454
C -2.614 -1.925 -0.358
C -1.669 -1.522 -1.288
O -3.540 -2.298 0.194
C 2.045 1.559 0.425
C 2.528 0.652 1.269
H 0.810 1.569 -1.293
H 0.175 2.478 0.043
H -2.146 -1.199 -2.207
H -0.992 -0.536 -0.782
H -0.917 -2.295 -1.422
H 2.659 2.410 0.150
H 3.522 0.754 1.681
H 1.940 -0.206 1.563

Product (Å), 2 kJ/mol from the start
C -1.141 0.264 0.764
C -0.218 0.640 -0.090
C 0.570 1.909 0.094
O -1.962 -0.041 1.532
C -2.722 -2.617 -0.228
C -1.730 -2.546 -1.087
O -3.595 -2.672 0.531
C 2.036 1.706 0.364
C 2.638 0.532 0.539
H 0.465 2.529 -0.800
H 0.139 2.496 0.908
H -1.910 -2.117 -2.057
H -0.043 -0.020 -0.926
H -0.778 -2.972 -0.821
H 2.625 2.615 0.412
H 3.699 0.478 0.728
H 2.084 -0.395 0.507

Changing bonds at start, saddle and product (Å; atoms numbered as listed): O4–C5 1.40, 2.28, 3.21; C6–H13 1.09, 1.30, 3.04; C2–H13 3.13, 1.54, 1.08